Isomers, calculated energies in kJ/mol (gas phase, no zero-point energy; best shapes found; ±3 kJ/mol)

CC1CNCC(O)(O)O1 < O=C(O)CNCCCO < OC1(O)CNCCCO1 < C=CCOC(O)(O)CN < C=NCCCOC(O)O < OCCCNC=C(O)O
0, 17, 29, 72, 102, 104